Calculated reactions (gas phase, electronic energies; relative to separate molecules; from a machine-learned potential)

product, barrier (kJ/mol)

From C=C(C=S)C1=C(C)OO1
C=c1c[s+]o/c1=C(/C)[O-]	52 ± 3
C=C(C=S)C(=O)C(C)=O	59 ± 9
C=C1OO/C1=C(/C)C=S	183 ± 3

From C=C=C[C@](C)(Br)[C@H]1NO[SiH2]1
C=C=CC(C)(Br)/C=[NH+]/[SiH2][O-]	112 ± 3
C=C1C=C(C)C([SiH2]Br)NO1	164 ± 3

From C=CC(=O)C(C)C(C)(C)Cl
CC(C1=CCO1)C(C)(C)Cl	225 ± 3
C=CC(=O)C(C)C(=C)C.Cl	233 ± 3
C=CC(C)(C)Cl.CC=C=O	278 ± 3
C[C@H]1C(=O)[C@H](C)C[C@]1(C)Cl	283 ± 9
C=C=C(O)C(C)C(C)(C)Cl	308 ± 3

From C=C(O)B(C)O.NC(N)=CC=O
C=C(O)B(C)OC(O)C=C(N)N	141 ± 4
CB(O)C1(O)COC=CC1(N)N	147 ± 4
C=C(O)B(C)OC(C=O)C(N)N	370 ± 4

From C/C=N/C(=C/N)C1(N)CC1
C[C@H]1N=C(C2(N)CC2)[C@@H]1N	128 ± 3
C/C=N/C(C=N)=C(\N)CC	180 ± 3
C/C=N/C(=C/N)C(=N)CC	238 ± 3

From C=C(CN)C(=O)C#N
C=C1CNC1=O.[C-]#[NH+]	221 ± 2
C=C1CNC1(O)C#N	236 ± 2
C=C=C(O)C#N.C=N	247 ± 2
C=C1C(=O)C=NC1N	249 ± 9
C=C1CNC(=N)C1=O	271 ± 2
CC1(C(=O)C#N)CN1	321 ± 2

From C/C=C(\C=O)OC(C)F
C=C/C(=C\O)OC(C)F	151 ± 3
C=CF.CCC(=O)C=O	236 ± 3
C=CO/C(C=O)=C/C.F	236 ± 3
CC(=O)F.CC=C=CO	310 ± 3
CC#CC=O.CC(O)F	341 ± 3
C/C=C1/O[C@H](F)C[C@H]1O	347 ± 3

From C=C(Cl)C(=C=CC)SBr
C/C=C1/CC(Cl)=C1SBr	141 ± 3
Br.C=C(Cl)C(=S)C#CC	170 ± 3
CC#C/C(SBr)=C(\C)Cl	211 ± 3
C=CC1=C(SBr)C1(C)Cl	219 ± 3